Calculated barriers (electronic energies, gas phase; closed-shell steps only; from a machine-learned potential)

Reactant: CC/C=C\CCCO
Product: C=CCCC.C=CO
Barrier: 60 ± 2 kcal/mol

Reactant: CC/C=C\CCCO
Product: CCC1CCCCO1
Barrier: 73 ± 1 kcal/mol

Reactant: CC/C=C\CCCO
Product: C=CC/C=C\CC.O
Barrier: 77 ± 1 kcal/mol

Reactant: CC/C=C\CCCO
Product: CC[C@H]1CCC[C@@H]1O
Barrier: 103 ± 1 kcal/mol

Reactant: CC/C=C\CCCO
Product: CCC[C@H]1CC[C@@H]1O
Barrier: 103 ± 1 kcal/mol


Reactant: CC(=O)OC/C=C/C1CO1
Product: C=C[C@H](OC(C)=O)[C@H]1CO1
Barrier: 44 ± 1 kcal/mol

Reactant: CC(=O)OC/C=C/C1CO1
Product: CC(=O)/C=C/COC(C)=O
Barrier: 64 ± 2 kcal/mol

Reactant: CC(=O)OC/C=C/C1CO1
Product: CC(=O)OCC=C=CCO
Barrier: 74 ± 1 kcal/mol


Reactant: [N-]=[N+]=NC(=O)/C=C/CC=O
Product: O=CC/C=C/c1nnno1
Barrier: 20 ± 1 kcal/mol

Reactant: [N-]=[N+]=NC(=O)/C=C/CC=O
Product: N#N.O=C=N/C=C/CC=O
Barrier: 32 ± 1 kcal/mol

Reactant: [N-]=[N+]=NC(=O)/C=C/CC=O
Product: [N-]=[N+]=NC(C=C=O)CC=O
Barrier: 41 ± 1 kcal/mol